Calculated relative energies of isomers, kJ/mol (gas phase, electronic energies; best shapes found; ±3 kJ/mol)

| isomer | energy |
|---|---|
| CCC1(O)CNC(=O)N1 | 0 |
| CCC1(N)CNC(=O)O1 | 7 |
| CCC1(O)CN=C(O)N1 | 68 |
| CCC1(N)CN=C(O)O1 | 70 |
| CCC(N)(O)CN=C=O | 74 |

| isomer | energy |
|---|---|
| C/C(O)=C/C=S | 0 |
| CC(=O)/C=C/S | 16 |
| CC(=O)CC=S | 29 |
| CC1=CC(S)O1 | 128 |
| CC1(S)C=CO1 | 142 |

| isomer | energy |
|---|---|
| NC(=O)CNC(O)CS | 0 |
| N[C@]1(O)CN[C@@H](O)CS1 | 21 |
| N=C(O)CNC(O)CS | 45 |

| isomer | energy |
|---|---|
| CN(C=S)C(=O)C=O | 0 |
| O=CC(O)CN=C=S | 7 |
| O=C1C(O)CN1C=S | 12 |
| O=C=C(O)CNC=S | 89 |
| O=C=C(O)C/N=C\S | 137 |

| isomer | energy |
|---|---|
| CP(F)/C=C(\Cl)C(N)=O | 0 |
| CP(F)/C=C(\Cl)C(=N)O | 56 |
| N/C(O)=C(\Cl)C1CP1F | 109 |

| isomer | energy |
|---|---|
| CC1=NC(=O)[C@H](C)[C@]1(C)F | 0 |
| CC1=NC(=O)[C@](C)(F)[C@@H]1C | 9 |
| CC1=C(C)C(C)(F)C(O)=N1 | 44 |
| C/C=C(C)\N=C1\OC1(C)F | 212 |